Computed reactant, transition state and product (electronic energies, gas phase; ±0.7 kcal/mol)

C=C[C@@H](CC#N)C[C@H](C=C)[N+](=O)[O-] → C=C[C@H]1C[C@H](CC#N)[C@@H]2CON1O2

25
reactant, positions in Å
C 1.6 2.6 1.6
C 0.9 2.0 0.7
C 1.4 0.7 0.2
C 0.4 -0.5 0.5
C -1.0 -0.4 -0.2
C -1.0 -0.9 -1.6
C -0.2 -1.7 -2.2
N 1.6 0.7 -1.3
O 0.9 1.5 -2.0
O 2.4 -0.0 -1.8
C -2.0 -1.2 0.6
C -2.2 -0.7 2.0
N -2.3 -0.2 3.1
H 2.5 2.2 2.1
H 1.3 3.6 2.0
H 0.0 2.4 0.3
H 2.4 0.4 0.6
H 0.9 -1.4 0.2
H 0.3 -0.5 1.6
H -1.3 0.7 -0.2
H -1.9 -0.5 -2.2
H -0.4 -2.0 -3.2
H 0.6 -2.2 -1.7
H -1.7 -2.2 0.7
H -3.0 -1.2 0.1

25
transition state, 31.1 kcal/mol above the reactant
C 2.0 2.8 1.4
C 1.1 2.1 0.6
C 1.3 0.7 0.2
C 0.3 -0.3 0.7
C -1.1 -0.3 -0.1
C -0.8 -0.5 -1.5
C 0.1 -1.5 -1.9
N 1.3 0.6 -1.3
O 0.2 1.1 -1.9
O 1.7 -0.5 -1.9
C -2.0 -1.4 0.5
C -2.3 -1.1 1.9
N -2.5 -0.9 3.0
H 2.9 2.3 1.6
H 1.7 3.8 1.7
H 0.1 2.5 0.3
H 2.3 0.4 0.5
H 0.7 -1.3 0.7
H 0.1 -0.1 1.7
H -1.5 0.7 0.1
H -1.6 -0.2 -2.2
H 0.1 -1.8 -3.0
H 0.5 -2.2 -1.2
H -1.6 -2.4 0.4
H -2.9 -1.4 -0.1

25
product, -3.4 kcal/mol relative to the reactant
C 2.0 2.8 1.2
C 1.1 2.1 0.5
C 1.3 0.7 0.1
C 0.3 -0.3 0.8
C -1.0 -0.2 0.0
C -0.7 -0.3 -1.5
C 0.3 -1.4 -1.9
N 1.3 0.6 -1.3
O 0.0 0.9 -1.8
O 1.5 -0.8 -1.7
C -1.9 -1.4 0.4
C -2.3 -1.3 1.8
N -2.6 -1.2 3.0
H 2.9 2.4 1.5
H 1.8 3.9 1.5
H 0.2 2.6 0.2
H 2.3 0.4 0.4
H 0.7 -1.3 0.7
H 0.2 -0.0 1.8
H -1.5 0.7 0.2
H -1.6 -0.3 -2.1
H 0.1 -1.6 -2.9
H 0.2 -2.3 -1.3
H -1.4 -2.4 0.3
H -2.9 -1.4 -0.2

Bond lengths, start to saddle to product (Å; atoms in order): C6–O9 3.10, 1.92, 1.43; C7–O10 3.17, 1.94, 1.43


C[C@@]1(CN)C[C@]1(C)O → C=C(C)CC(C)=O.N (loss of ammonia)

21
reactant, positions in Å
C 0.5 1.8 -1.1
C -0.3 1.1 -0.1
O -1.7 1.1 -0.4
C 0.1 1.0 1.3
C 0.2 -0.2 0.5
C 1.6 -0.7 0.2
C -0.8 -1.3 0.7
N -1.4 -1.7 -0.6
H 1.6 1.9 -0.8
H 0.5 1.4 -2.1
H 0.1 2.8 -1.2
H -1.9 0.3 -0.8
H -0.7 1.1 2.1
H 1.0 1.6 1.6
H 1.9 -1.4 0.9
H 1.6 -1.3 -0.8
H 2.3 0.1 0.1
H -1.7 -0.9 1.3
H -0.4 -2.1 1.3
H -2.1 -2.4 -0.5
H -0.6 -2.1 -1.1

21
transition state, 42.1 kcal/mol above the reactant
C 0.5 1.9 -1.1
C -0.5 1.3 -0.1
O -1.7 1.1 -0.5
C -0.0 1.0 1.2
C 0.3 -0.4 0.7
C 1.8 -0.8 0.5
C -0.7 -1.4 0.7
N -1.5 -1.4 -0.8
H 1.5 1.7 -0.9
H 0.3 1.5 -2.1
H 0.3 3.0 -1.1
H -1.8 -0.4 -0.9
H -0.8 1.0 2.0
H 0.8 1.6 1.5
H 2.3 -0.8 1.5
H 1.9 -1.7 0.1
H 2.3 -0.1 -0.1
H -1.6 -1.2 1.3
H -0.4 -2.4 0.8
H -2.3 -2.0 -0.8
H -0.9 -1.7 -1.5

21
product, -8.8 kcal/mol relative to the reactant
C 1.0 1.5 -1.4
C -0.3 1.2 -0.7
O -1.4 1.3 -1.2
C -0.2 0.7 0.8
C 0.7 -0.5 0.9
C 2.2 -0.2 1.3
C 0.2 -1.7 0.7
N -3.1 -1.2 -0.6
H 1.5 0.6 -1.6
H 0.7 2.0 -2.4
H 1.6 2.2 -0.9
H -2.8 -0.3 -0.7
H -1.2 0.5 1.1
H 0.2 1.6 1.4
H 2.2 0.3 2.2
H 2.7 -1.2 1.3
H 2.7 0.4 0.5
H -0.8 -1.8 0.5
H 0.9 -2.6 0.8
H -4.1 -1.3 -0.4
H -2.9 -1.7 -1.4

Changing bonds at start, saddle and product (Å; atoms numbered as listed): C2–C5 1.51, 2.05, 2.53; O3–H12 0.97, 1.60, 2.20; C7–N8 1.47, 1.69, 3.58; N8–H12 2.07, 1.05, 1.01